Lowest calculated barriers found (gas phase, no zero-point energy; products apart)

Reactions of C=C([SiH3])C(C)(N)NS
* C=C([SiH3])C(C)([NH3+])[N-]S, ΔE = 180 ± 2 kJ/mol, activation energy 203 ± 2 kJ/mol
* C=C([SiH3])/C(C)=N/S.N, ΔE = 25 ± 2 kJ/mol, activation energy 220 ± 2 kJ/mol
* C[C@@]1(N)NSC[C@@H]1[SiH3], ΔE = -76 ± 2 kJ/mol, activation energy 236 ± 9 kJ/mol
* C=C([SiH3])C(C)=N.NS, ΔE = 57 ± 2 kJ/mol, activation energy 249 ± 2 kJ/mol
* C=C(N)C(=C)[SiH3].NS, ΔE = 79 ± 2 kJ/mol, activation energy 274 ± 2 kJ/mol
* C[C@@]1(N)NSC[C@H]1[SiH3], ΔE = -66 ± 2 kJ/mol, activation energy 282 ± 2 kJ/mol
* C/C(N)=N\S.C=C[SiH3], ΔE = 47 ± 2 kJ/mol, activation energy 335 ± 3 kJ/mol

---

Reactions of CC/C=C(/S)Br
* Br.CCC=C=S, ΔE = 77 ± 2 kJ/mol, activation energy 193 ± 2 kJ/mol
* CCCC(=S)Br, ΔE = -24 ± 2 kJ/mol, activation energy 229 ± 2 kJ/mol
* C/C=C/C(=S)Br.[H][H], ΔE = 110 ± 2 kJ/mol, activation energy 296 ± 2 kJ/mol
* CCC#CBr.S, ΔE = 161 ± 2 kJ/mol, activation energy 387 ± 9 kJ/mol